Calculated reactions (electronic energies, gas phase; reactants and products apart; closed-shell steps only; machine-learned potential)

CB1CCC[N:1]([OH:2])[CH2:3]1 → CB1CCC[N:1]=[CH:3]1.[OH2:2] (loss of water): broken N1–O2, C3–H4; formed O2–H4; barrier 227 ± 2 kJ/mol, energy change -85 ± 2 kJ/mol

C[B:1]1CCC[N:2]([OH:3])[CH2:4]1 → C[BH-:1]1CCC[N+:2]#[C:4]1.[OH2:3] (loss of water): broken N2–O3, C4–H5, C4–H6; formed B1–H5, O3–H6; barrier 336 ± 2 kJ/mol, energy change 1 ± 2 kJ/mol

C[B:1]1CCC[N:2]([OH:3])[CH2:4]1 → C[B-:1]12CCC[N+:2]1=[CH:4]2.[OH2:3] (loss of water): broken N2–O3, C4–H5; formed B1–N2, O3–H5; barrier 351 ± 2 kJ/mol, energy change 25 ± 2 kJ/mol

C[B:1]1CCC[N:2]([OH:3])[CH2:4]1 → C[B-:1]1([CH3:4])CCC[N+:2]1=[O:3] (rearrangement): broken N2–C4, O3–H5; formed B1–N2, C4–H5; barrier 434 ± 2 kJ/mol, energy change 22 ± 2 kJ/mol

CB1CC[CH2:1][N:2]([OH:3])C1 → CB(CC[CH3:1])C[N:2]=[O:3] (rearrangement): broken C1–N2, O3–H4; formed C1–H4; barrier 442 ± 2 kJ/mol, energy change 73 ± 2 kJ/mol

---

CC1CSC1=O.CSSC(O)(N=O)/[N:1]=[NH+:2]\[O-] → CC1CSC1=O.CSSC(O)(N=O)[NH:1][N:2]=O (hydrogen shift, carried by another molecule): broken N2–H3; formed N1–H3; barrier 148 ± 5 kJ/mol, energy change -36 ± 5 kJ/mol

---

NOC(=[CH2:1])[C@@H:2]1CC[C@@:3]1(N)[OH:4] → NO/C([CH3:1])=[CH:2]\CC[C:3](N)=[O:4] (rearrangement): broken C2–C3, O4–H5; formed C1–H5; barrier 162 ± 3 kJ/mol, energy change -111 ± 3 kJ/mol

C=C(ON)[C@@H:1]1CC[C@@:2]1(N)[OH:3] → C=C(ON)[C:1]1=[C:2](N)CC1.[OH2:3] (loss of water): broken C1–H4, C2–O3; formed O3–H4; barrier 235 ± 3 kJ/mol, energy change 55 ± 3 kJ/mol

C=C(ON)[C@@H]1CC[C@@:1]1([NH2:2])[OH:3] → C=C(ON)C1CC[C:1]1=[NH:2].[OH2:3] (loss of water): broken C1–O3, N2–H4; formed O3–H4; barrier 245 ± 3 kJ/mol, energy change 57 ± 3 kJ/mol

C=C(ON)[C@@H]1C[CH2:1][C@@:2]1(N)[OH:3] → C=C(ON)C(C[CH3:1])[C:2](N)=[O:3] (rearrangement): broken C1–C2, O3–H4; formed C1–H4; barrier 275 ± 3 kJ/mol, energy change -111 ± 3 kJ/mol

---

C/[CH:2]=C/C(S)=[CH2:1] → C[CH:2]1C=C(S)[CH2:1]1 (ring closure (ring of 4)): formed C1–C2; barrier 175 ± 2 kJ/mol, energy change 39 ± 2 kJ/mol

C/C=C/C(=[CH2:1])[SH:2] → C/C=C/C([CH3:1])=[S:2] ([1,3] hydrogen shift): broken S2–H3; formed C1–H3; barrier 220 ± 2 kJ/mol, energy change -24 ± 2 kJ/mol

SC(/C=C/[CH3:2])=[CH2:1] → S/C(=C/C=[CH2:2])[CH3:1] ([1,5] hydrogen shift): broken C2–H3; formed C1–H3; barrier 307 ± 2 kJ/mol, energy change -1 ± 2 kJ/mol

---

C/[C:2](N)=C\C#[N:3].CC(N)(NS)[CH3:1] → C[C@@](N)(NS)[CH2:1][C@@:2](C)(N)C=C=[NH:3] (addition): broken C1–H4; formed C1–C2, H4–N3; barrier 377 ± 9 kJ/mol, energy change 66 ± 4 kJ/mol

C/[C:2](N)=C\C#[N:3].CC(N)(NS)[CH3:1] → C[C@@](N)(NS)[CH2:1][C@:2](C)(N)C=C=[NH:3] (addition): broken C1–H4; formed C1–C2, H4–N3; barrier 378 ± 4 kJ/mol, energy change 69 ± 4 kJ/mol

---

CN(C)[C:4]#C[O:3][CH:2](CCF)[CH3:1] → CN(C)[CH:4]=C=[O:3].FCC[CH:2]=[CH2:1] (fragmentation): broken C1–H5, C2–O3; formed C4–H5; barrier 142 ± 3 kJ/mol, energy change -27 ± 3 kJ/mol

CN(C)[C:4]#C[O:3][CH:1](C)[CH2:2]CF → C/[CH:1]=[CH:2]\CF.CN(C)[CH:4]=C=[O:3] (fragmentation): broken C1–O3, C2–H5; formed C4–H5; barrier 147 ± 3 kJ/mol, energy change -27 ± 3 kJ/mol

---

CCC1=[C:1]2[C@@H](OCO1)[C@H:2]2[NH:3]C → CCC1=[CH:1]C(/[CH:2]=[N:3]/C)OCO1 (rearrangement): broken C1–C2, N3–H4; formed C1–H4; barrier 147 ± 3 kJ/mol, energy change -157 ± 3 kJ/mol

CCC1=C2[C@@H](NC)[C@H:1]2[O:2][CH2:3][O:4]1 → CCC(C1=[CH:1]C1NC)=[O:4].[O:2]=[CH2:3] (retro-[4+2] cycloaddition): broken C1–O2, C3–O4; barrier 151 ± 3 kJ/mol, energy change 74 ± 3 kJ/mol

---

S=[CH:2]C[BH2:1] → [S+]#[C:2]C[BH3-:1] ([1,3] hydrogen shift): broken C2–H3; formed B1–H3; barrier 136 ± 1 kJ/mol, energy change 105 ± 1 kJ/mol

B[CH2:1]C=[S:2] → B/[CH:1]=C\[SH:2] ([1,3] hydrogen shift): broken C1–H3; formed S2–H3; barrier 163 ± 1 kJ/mol, energy change -17 ± 1 kJ/mol

---

C[C@H:1]1[C@H:2]2[PH:3][C@@:4]12C → C/[CH:1]=[CH:2]/[C:4](C)=[PH:3] (rearrangement): broken C1–C4, C2–P3; barrier 166 ± 9 kJ/mol, energy change -79 ± 2 kJ/mol

---

CC[C@@H]1CCC(=[NH:1])[C@@H:2]1[CH2:3][CH3:4] → CCC1CCC([NH2:1])=[CH:2]1.[CH2:3]=[CH2:4] (loss of ethylene): broken C2–C3, C4–H5; formed N1–H5; barrier 236 ± 3 kJ/mol, energy change 117 ± 3 kJ/mol

CC[C@@H]1C[CH2:1]C(=[NH:2])[C@@H]1CC → CC[C@@H]1C[CH:1]=C([NH2:2])[C@@H]1CC (rearrangement): broken C1–H3; formed N2–H3; barrier 340 ± 3 kJ/mol, energy change 17 ± 3 kJ/mol

---

CC(C1=C([SH:2])N1)=[O:1] → C/C(=C1\NC1=[S:2])[OH:1] ([1,5] hydrogen shift): broken S2–H3; formed O1–H3; barrier 59 ± 2 kJ/mol, energy change -69 ± 2 kJ/mol

CC(=O)[C:1]1=[C:2]([SH:3])[NH:4]1 → CC(=O)[C:1](=[C:2]=[NH:4])[SH:3] (rearrangement): broken C1–N4, C2–S3; formed C1–S3; barrier 78 ± 9 kJ/mol, energy change -200 ± 2 kJ/mol

O=[C:2](C1=C(S)[NH:3]1)[CH3:1] → O=[C:2]=C1C(S)=[N:3]1.[CH4:1] (loss of methane): broken C1–C2, N3–H4; formed C1–H4; barrier 259 ± 2 kJ/mol, energy change 60 ± 2 kJ/mol

---

C[C:3](=C=[C:4]=CO)[S:2][CH3:1] → C[C:3]#C/[CH:4]=C/O.[CH2:1]=[S:2] (fragmentation): broken C1–H5, S2–C3; formed C4–H5; barrier 176 ± 3 kJ/mol, energy change 78 ± 2 kJ/mol

CSC(C)=[C:1]=C=C[OH:2] → C/[S+]=C(/C)[CH:1]=C=C[O-:2] ([1,4] hydrogen shift): broken O2–H3; formed C1–H3; barrier 238 ± 3 kJ/mol, energy change 104 ± 9 kJ/mol

CSC(C)=[C:1]=C=C[OH:2] → C/[S+]=C(\C)[CH:1]=C=C[O-:2] ([1,4] hydrogen shift): broken O2–H3; formed C1–H3; barrier 258 ± 3 kJ/mol, energy change 104 ± 9 kJ/mol

CSC(=C=C=[CH:2]O)[CH3:1] → CSC(C#C[CH2:2]O)=[CH2:1] ([1,5] hydrogen shift): broken C1–H3; formed C2–H3; barrier 262 ± 2 kJ/mol, energy change -1 ± 2 kJ/mol

CC([S:2][CH3:1])=[C:3]=C=CO → CC(=[S:2])[C:3](=C=CO)[CH3:1] ([1,3] shift of a group): broken C1–S2; formed C1–C3; barrier 309 ± 9 kJ/mol, energy change -51 ± 2 kJ/mol